Lowest calculated barriers found (gas phase, electronic energies; products apart; closed-shell steps only)

Start: C=C(N)C(C)(C=O)C(S)S

| product | barrier (kcal/mol) | reaction energy (kcal/mol) |
|---|---|---|
| C=C(N)/C(C)=C\O.S=CS | 41.9 ± 0.7 | 22.7 ± 0.7 |
| C=C(N)[C@]1(C)[C@@H](O)S[C@@H]1S | 43.8 ± 0.7 | 4.5 ± 0.7 |
| C[C@]1(C(S)S)C(=N)C[C@H]1O | 56.0 ± 0.7 | 10.5 ± 0.7 |
| CC(=N)C(C)(C=O)C(S)S | 70.0 ± 0.7 | -1.5 ± 0.7 |

Start: CCC1(C)N=CNN1

| product | barrier (kcal/mol) | reaction energy (kcal/mol) |
|---|---|---|
| CCC1(C)N=C[N-][NH2+]1 | 52.9 ± 0.6 | 17.2 ± 0.6 |
| CC/C(C)=N\CN=N | 62.2 ± 0.6 | 21.4 ± 0.6 |
| CCC1(C)[N-][NH+]=CN1 | 63.5 ± 0.6 | 25.2 ± 0.6 |
| C=C.CC1=NCNN1 | 65.9 ± 0.6 | 27.5 ± 0.6 |
| CC.Cc1ncn[nH]1 | 74.7 ± 0.6 | -14.8 ± 0.6 |
| CC.Cc1nc[nH]n1 | 88.8 ± 0.6 | -14.7 ± 0.6 |

Start: N/N=C\SS

| product | barrier (kcal/mol) | reaction energy (kcal/mol) |
|---|---|---|
| [S-]/C=N\[NH2+]S | 39.9 ± 0.4 | 24.0 ± 0.3 |
| N=NC=S.S | 45.3 ± 0.3 | 32.2 ± 0.4 |
| N=NCSS | 45.7 ± 0.4 | 7.5 ± 0.4 |
| NNC1SS1 | 66.2 ± 0.4 | 7.4 ± 0.4 |
| C#N.NSS | 67.4 ± 2.0 | -4.5 ± 0.3 |
| NN[C]SS | 71.7 ± 0.3 | 23.5 ± 0.3 |

Start: CC#CC(C)(P)CO

| product | barrier (kcal/mol) | reaction energy (kcal/mol) |
|---|---|---|
| C=O.CC=C=C(C)P | 46.2 ± 0.6 | 19.2 ± 0.6 |
| C=C(C)C#CC.OP | 59.0 ± 0.6 | 7.0 ± 0.6 |
| CC(P)=C=C(C)CO | 71.8 ± 0.6 | -1.3 ± 0.6 |
| CC1=CC(C)(P)CO1 | 78.5 ± 0.6 | -25.5 ± 0.6 |
| C/C=C1/OCC1(C)P | 79.0 ± 0.7 | -5.0 ± 0.6 |
| CC#CC(C)(O)CP | 81.7 ± 0.6 | -1.8 ± 0.6 |
| C=O.CC#CC(C)P | 88.3 ± 0.6 | 20.6 ± 0.6 |

Start: CC(C)(C)/N=C/CC[SiH3]

| product | barrier (kcal/mol) | reaction energy (kcal/mol) |
|---|---|---|
| CC(C)(C)N/C=C/C[SiH3] | 65.8 ± 0.6 | 3.1 ± 0.6 |
| CC(C)C.N#CCC[SiH3] | 76.0 ± 2.1 | 1.1 ± 0.6 |
| C.C=C(C)/N=C/CC[SiH3] | 111.0 ± 0.7 | 18.5 ± 0.6 |

Start: C1CC(C2CC2)C1

| product | barrier (kcal/mol) | reaction energy (kcal/mol) |
|---|---|---|
| C=C.C=CC1CC1 | 65.4 ± 2.0 | 21.4 ± 0.3 |
| C/C=C/C1CCC1 | 70.3 ± 2.0 | -8.1 ± 0.3 |
| C=CCC1CCC1 | 70.5 ± 2.0 | -5.6 ± 0.3 |
| C=C(C)C1CCC1 | 71.0 ± 2.0 | -8.9 ± 0.3 |
| C=CCCC1CC1 | 75.6 ± 0.3 | -3.1 ± 0.3 |
| CC/C=C/C1CC1 | 78.1 ± 2.0 | -6.0 ± 0.3 |
| CCC=C1CCC1 | 78.2 ± 2.0 | -6.7 ± 0.3 |
| C=C(CC)C1CC1 | 78.3 ± 2.0 | -6.0 ± 0.3 |
| C=CC(C)C1CC1 | 85.1 ± 2.0 | -4.3 ± 0.3 |
| C1CC1.C=CC=C | 105.0 ± 2.0 | 18.1 ± 0.3 |